Isomers by computed energy, kcal/mol (electronic energies, gas phase; best shapes found)

| isomer | energy |
|---|---|
| C=C1SC[C@H](C)C[C@]1(O)C=N | 0.0 |
| CC(=S)C1(O)C=C(C)CNC1 | 2.5 ± 0.8 |
| CC(=S)[C@]1(C=N)C[C@@H](C)CO1 | 7.0 ± 0.8 |
| C=C(C)CC(O)(C=N)C(C)=S | 14.8 ± 0.8 |

| isomer | energy |
|---|---|
| C=C1CC/C(=C\CC)O1 | 0.0 |
| CC/C=C\C1CC(=O)C1 | 6.7 ± 0.4 |
| CCC#CCCC(C)=O | 10.7 ± 0.4 |
| CCC=C=CCC(C)=O | 13.3 ± 0.4 |
| C=C(O)CC=C=CCC | 24.4 ± 0.4 |

| isomer | energy |
|---|---|
| C=C(/C=[NH+]\C(C)=O)[N+](=O)[O-] | 0.0 |
| CC(=O)/[NH+]=C1/CC1[N+](=O)[O-] | 18.8 ± 0.7 |
| CC(=[OH+])/N=C1/CC1[N+](=O)[O-] | 21.7 ± 0.7 |
| CC(=O)NC1=CC1[N+](=O)O | 21.9 ± 0.7 |
| C=C(O)/[NH+]=C1/CC1[N+](=O)[O-] | 27.9 ± 0.7 |

| isomer | energy |
|---|---|
| C=N/N=C1/[C@@H](Cl)C[C@H]1Cl | 0.0 |
| C/N=N\C1=C(Cl)CC1Cl | 12.8 ± 0.6 |
| C=[NH+][N-]C1=C(Cl)CC1Cl | 16.4 ± 0.6 |

| isomer | energy |
|---|---|
| C/N=C(\COC)CC(Br)NC | 0.0 |
| C/N=C\CC(Br)(COC)NC | 5.0 ± 0.8 |
| C/N=C\CC(CBr)(NC)OC | 7.0 ± 0.8 |
| CN[C]CC(Br)(COC)NC | 32.2 ± 0.8 |

| isomer | energy |
|---|---|
| CC(=C=O)C=S | 0.0 |
| CC(=O)C=C=S | 0.1 ± 0.5 |
| O=C1CCC1=S | 9.0 ± 0.5 |
| CC(=O)C1=CS1 | 34.5 ± 0.5 |
| O=C1CC12CS2 | 35.3 ± 0.5 |
| CC(=O)C1[C]S1 | 47.3 ± 0.5 |
| C/C(O)=C1/[C]S1 | 59.0 ± 0.5 |
| CC1=C(C=S)O1 | 62.9 ± 0.5 |
| C1=C(C2CO2)S1 | 63.4 ± 0.5 |